Easiest computed reactions found for FCC1=CC1, by partner (gas phase, electronic energies; relative to separate molecules; closed-shell steps only; from a machine-learned potential, ±0.5 kcal/mol)

| partner | products | barrier (kcal/mol) | reaction energy (kcal/mol) |
|---|---|---|---|
| ozone | FC[C@]12C[C@H]1OOO2 | 0 | -76 |
| aniline | NC1=C[C@H]2C=C[C@@H]1[C@@H]1C[C@]21CF | 23 | -23 |
| methylamine | C[NH2+]C1(CF)[CH-]C1 | 29 | 20 |
| hydrogen chloride | FCC1(Cl)CC1 | 33 | -44 |
| methanethiol | CSC1(CF)CC1 | 38 | -51 |
| ethanol | CC[C@]1(CF)C[C@@H]1O | 63 | -51 |